Computed reactions, easiest found (electronic energies, gas phase; relative to separate molecules; machine-learned potential, ±2 kJ/mol)

reaction, reaction energy, barrier (kJ/mol)
C1=CCC=C1.N=C[SiH3] >> [SiH3][C@@H]1N[C@@H]2C=C[C@H]1C2  -79  55
C1=CCC=C1.N=C[SiH3] >> N=C[SiH2]C1C=CCC1  -110  113
C1=CCC=C1.N=C[SiH3] >> [SiH2]=CNC1C=CCC1  +4  158